Lowest calculated barriers found (gas phase, no zero-point energy; products apart; ±0.6 kcal/mol)

**C[C@]1(Cl)N[C@H]([SiH3])CS1**

| product | reaction energy (kcal/mol) | barrier (kcal/mol) | kind |
|---|---|---|---|
| CC1=NC([SiH3])CS1.Cl | 5 | 12 | loss of hydrogen chloride |
| C/C(Cl)=N/C([SiH3])CS | 7 | 49 |  |
| C=C([SiH3])NC(C)(S)Cl | 16 | 77 |  |